Isomers, calculated energies in kcal/mol (electronic energies, gas phase; best shapes found; ±0.5 kcal/mol)

CC1CCC(=N)C1  0.0
N[C@@]12CC[C@@H](C1)C2  16.5
CCC1CC(=N)C1  20.9
C=CCCC(=C)N  21.4